Computed reactions, easiest found (electronic energies, gas phase; products apart; machine-learned potential)

CO/C(=C\CO)N=O

| product | barrier (kJ/mol) | reaction energy (kJ/mol) |
|---|---|---|
| COC1=NOC1CO | 128 ± 9 | -46 ± 9 |
| CO/C(=N/O)C1CO1 | 196 ± 9 | -22 ± 9 |
| CO[C@@H](N=O)[C@H]1CO1 | 302 ± 9 | 65 ± 9 |
| C=C=C(N=O)OC.O | 319 ± 9 | 113 ± 9 |

C/C(=C\O)C(Br)CS

| product | barrier (kJ/mol) | reaction energy (kJ/mol) |
|---|---|---|
| C/C(=C\CS)C(O)Br | 153 ± 2 | 14 ± 2 |
| Br.C/C(C=O)=C\CS | 177 ± 2 | 48 ± 2 |
| C/C(=C\Br)CO.C=S | 209 ± 2 | 144 ± 2 |
| C[C@@]1(CO)SC[C@H]1Br | 241 ± 9 | -7 ± 2 |
| C[C@@H](C=O)[C@@H](Br)CS | 282 ± 2 | -17 ± 2 |
| C[C@@H](C=O)[C@H](Br)CS | 307 ± 3 | -19 ± 2 |
| C=C(Br)/C(C)=C/O.S | 327 ± 2 | 93 ± 2 |

C=C(CC)SC(C)N1CC1

| product | barrier (kJ/mol) | reaction energy (kJ/mol) |
|---|---|---|
| C=CN1CC1.CCC(C)=S | 180 ± 3 | 77 ± 3 |
| C/C=N\CCCC(=S)CC | 231 ± 3 | -85 ± 3 |
| C=C(CC)SC(C)/N=C/C | 255 ± 9 | -83 ± 3 |
| C=C(CC)SCC/N=C/C | 256 ± 9 | -78 ± 3 |
| C1CN1.C=CSC(=C)CC | 328 ± 3 | 93 ± 3 |